Isomers by computed energy, kcal/mol (gas phase, no zero-point energy; best shapes found)

isomer,energy
C=C(C)[C@H](C)[Si@@H](Cl)CS,0.0
C=C(C)C(C)(Cl)C[SiH2]S,19.4 ± 0.6
C[C@H]1CSC[SiH2][C@@]1(C)Cl,19.6 ± 0.6
C[C@H]1CSC[SiH2][C@]1(C)Cl,19.9 ± 0.6
C=C(C)C(C)(Cl)[SiH2]CS,39.6 ± 0.6

isomer,energy
C[C@@H]1OC(=N)C[C@@H]1O,0.0
C[C@H](O)[C@@H](O)CC#N,2.0 ± 0.6
N=C1C[C@H](O)[C@@H](O)C1,6.1 ± 0.6

isomer,energy
O[C@H]1CN(O)O[C@H]1O,0.0
O=[N+]([O-])CC(O)CO,0.2 ± 0.6
O[C@H]1CN(O)O[C@@H]1O,0.7 ± 0.6
O=NOCC(O)CO,1.8 ± 0.6

isomer,energy
CC(=O)[C@H](O)[C@@H](O)CC(C)C,0.0
CC(C)C[C@H](O)[C@@H](O)CC=O,8.0 ± 0.4
CC(C)C[C@@H]1O[C@](C)(O)[C@@H]1O,13.4 ± 0.4

isomer,energy
O=C(O)CC[C@H](O)[C@H](O)S,0.0
O[C@H](S)[C@@H]1CCC(O)(O)O1,6.1 ± 0.7
OC(O)=CC[C@H](O)[C@H](O)S,27.5 ± 0.7

isomer,energy
Cc1ccc(C(=O)CC(=O)[O-])cc1,0.0
Cc1ccc(C(=O)/C=C(\[O-])O)cc1,5.2 ± 0.5
C=C([O-])OC(=O)c1ccc(C)cc1,21.3 ± 0.5

isomer,energy
CC#C[C@H](O)[C@@H](O)Cc1cccs1,0.0
C/C=C1/O[C@@H]1[C@@H](O)Cc1cccs1,6.6 ± 0.9
CC#C[C@H](O)[C@@H]1C[C@@H]2SC=C[C@H]2O1,24.6 ± 0.9

isomer,energy
N/C(O)=C(/CO)CN=O,0.0
C=C(CO)C(N)(O)N=O,6.5 ± 0.6
C[C@]1([C@@](N)(O)N=O)CO1,14.1 ± 0.6

isomer,energy
CC1=NCC=C1OC=N,0.0
CC1=C2OC(=N)C2CN1,33.4 ± 0.6
CC(=C=O)NCC=C=N,36.7 ± 0.6
CC1=NC[C@H]2[C@]3(N)O[C@]123,57.1 ± 0.7

isomer,energy
C=C(C)COC(=C)CC,0.0
C=C(C)CO/C(C)=C\C,1.4 ± 0.4
C=CC(C)OCC(=C)C,5.1 ± 0.4
C=C(C)CO[C@H]1C[C@H]1C,13.6 ± 0.4